Calculated relative energies of isomers, kcal/mol (electronic energies, gas phase; best shapes found; ±0.6 kcal/mol)

isomer,energy
NOBO/N=C/CF,0.0
BO/C(=N/CF)ON,7.1
BO/N=C(/CF)ON,39.1
BNOC(CF)N=O,57.7

isomer,energy
C=C(CC)CO[SiH2]O,0.0
CCC1(O)CO[SiH2]C1,18.8
CCC(=O)C[SiH2]OC,21.4
CCC(C)(O)C[SiH]=O,28.8